Easiest reactions found, calculated (gas phase, no zero-point energy; products apart; closed-shell steps only; machine-learned potential, ±0.7 kcal/mol)

# CC(C/C=C\N)OCCO

| product | barrier (kcal/mol) | reaction energy (kcal/mol) | kind |
|---|---|---|---|
| CC(CCC=N)OCCO | 73.3 | 1.7 | [1,3] hydrogen shift |
| C=CC/C=C\N.OCCO | 75.2 | 22.0 |  |
| C=COC(C)C/C=C\N.O | 78.9 | 11.5 | loss of water |
| C=CC=N.CCOCCO | 79.2 | 24.9 |  |